Loss of methylamine: 10 computed examples (gas phase, electronic energies; closed-shell steps only; from a machine-learned potential)

(barrier; kJ/mol)
C=C(CN)B(O)CN | C=C1CNB1O.CN | 275 ± 2
NCCN | C=N.CN | 445 ± 1
COCCN | C=[O+][CH2-].CN | 406 ± 9
CCCCN | C=CC.CN | 354 ± 8
C=C(C)CC(N)CN | C=C(C)CC=N.CN | 333 ± 9
COCC(N)CN | CN.COCC=N | 445 ± 2
C=C(P)C(C)(CO)NC | C=C(P)C(=C)CO.CN | 292 ± 3
CC(C)(C)CC(N)CN | CC(C)(C)CC=N.CN | 420 ± 3
N#CCCCN | C=CC#N.CN | 357 ± 9
C=CNC(C=N)(CCC)NC | C=C/N=C(\C=N)CCC.CN | 235 ± 3